[1,3] hydrogen shift: 6 computed examples (gas phase, electronic energies; closed-shell steps only; ±0.6 kcal/mol)

barrier, reaction energy in kcal/mol
C=C(C)CC(C)(N)S>>C=C(C)CC(C)([NH3+])[S-]  32.9  +23.2
COC(=O)c1nccc(N)n1>>COC(=O)c1nccc(=N)[nH]1  48.9  +8.6
Nc1ccnc([N+](=O)[O-])n1>>N=c1ccnc([N+](=O)[O-])[nH]1  51.3  +13.3
OB(O)c1ccnc([SiH3])n1>>OB(O)C1=NC(=[SiH2])NC=C1  59.2  +35.3
N#CC1=NCCC1=O>>N#CC1=NCC=C1O  77.2  +5.4
CCN(C)C1=NCC1>>CCN(C)C1=CCN1  88.2  +14.5